Isomers, calculated energies in kJ/mol (gas phase, no zero-point energy; best shapes found; from a machine-learned potential)

isomer,energy
CN/C(C)=N/B(C)C,0
CB(C)N(C)C(C)=N,1 ± 2
C=C(N)N(C)B(C)C,27 ± 2
C=C1N[B-](C)(C)[NH+]1C,76 ± 2

isomer,energy
CCC1N=CCN1,0
CC/C=N\C=C\N,49 ± 2
C/C=C/N=C\CN,74 ± 2

isomer,energy
C=CC(=C=O)C(=C)C,0
C=COC#CC(=C)C,161 ± 1
C=C(C)C1=[C-][O+]=CC1,236 ± 1
CC1=C=C2OC2CC1,254 ± 1

isomer,energy
C/C=C/C1=NNCS1,0
CC/C=C1/N=NCS1,14 ± 2
C=C/C=C1\NNCS1,66 ± 2
C=[NH+]/N=C([S-])/C=C/C,67 ± 2
C/C=C/C1=[NH+][N-]CS1,96 ± 2
C/C=C/C1[N-][NH+]=CS1,120 ± 2
CC=C=C1NNCS1,136 ± 2
CC=C=C=NNCS,200 ± 2

isomer,energy
CC1OCC[SiH2]O1,0
CC(=O)OCC[SiH3],85 ± 2
C=C(O)OCC[SiH3],195 ± 2

isomer,energy
N[C@H]1C=C[C@@H]2C[C@H]1C2,0
N[C@H]1CC[C@H]2C=C[C@@H]12,15 ± 2
C=C/C=C/C/C=C/N,28 ± 2
N=CCCC1C=CC1,73 ± 2
N/C=C/CC1C=CC1,78 ± 2
C=C[C@H](N)[C@H]1C=CC1,94 ± 2

isomer,energy
C1CC2(CCO2)CN1,0
C=NCC1(C)CCO1,39 ± 2
[CH-]1C[OH+]C12CCNC2,367 ± 2

isomer,energy
CC1=CN=CC(S)C1,0
C[C@]12CN=C[C@H](C1)S2,19 ± 2
C=C1CN=CC(S)C1,21 ± 2
C=N/C=C\CC(C)=S,82 ± 2
C=C/C=N\CC(C)=S,90 ± 2

isomer,energy
N#CC1(ON)CCOC1,0
C=CC(C#N)(CO)ON,43 ± 3
N=C1NOC12CCOC2,53 ± 3

isomer,energy
C=C1CSCC(C)=C1OC,0
COC1=C2CSCC1(C)C2,156 ± 3
C=[O+][C-]1C(=C)CSCC1C,188 ± 3